Easiest calculated reactions found for NCCF, by partner (electronic energies, gas phase; relative to the pair in contact; products in contact; from a machine-learned potential, ±0.4 kcal/mol)

| partner | products | barrier (kcal/mol) | reaction energy (kcal/mol) |
|---|---|---|---|
| tert-butyl cation | C1C[NH2+]1.CC(C)(C)F | 4.3 | -20.0 |
| chloride | NCCCl.[F-] | 34.8 | 27.9 |
| ammonium | N.[NH3+]CCF | 1.3 | -0.2 |
| acetylium | C1C[NH2+]1.CC(=O)F | 9.2 | -24.1 |
| bromide | NCCBr.[F-] | 36.3 | 27.1 |
| methaniminium | C=N.[NH3+]CCF | 1.3 | -0.3 |